Computed activation energies (gas phase, no zero-point energy; relative to separate molecules; closed-shell steps only; from a machine-learned potential)

Start: N#C/N=C(\Cl)C#CNO

| product | barrier (kJ/mol) | kind |
|---|---|---|
| N#CNC(Cl)=C=C=NO | 186 ± 3 | [1,5] hydrogen shift |
| Cl.N#CN=C=C=C=NO | 207 ± 3 | loss of hydrogen chloride |
| N#C[N-]C(Cl)=C=C[NH+]=O | 333 ± 9 | [1,3] hydrogen shift |

Start: CC(CNO)C(=S)CCl

| product | barrier (kJ/mol) | kind |
|---|---|---|
| C[C@H]1CNO[C@]1(S)CCl | 108 ± 3 |  |
| CC(C=N)C(=S)CCl.O | 254 ± 3 | loss of water |
| C/C(CNO)=C(\S)CCl | 261 ± 3 | [1,3] hydrogen shift |
| CC(CN)C(CCl)=S=O | 273 ± 10 |  |

Start: CNSC1=C(Br)C(C)OCC1

| product | barrier (kJ/mol) | kind |
|---|---|---|
| C=N.C[C@H]1OCCC(=S)[C@@H]1Br | 178 ± 3 |  |
| C=N.C[C@H]1OCCC(=S)[C@H]1Br | 190 ± 3 |  |
| C/C=C(\Br)C(CC=O)SNC | 297 ± 3 |  |
| C=C/C(Br)=C(\CCO)SNC | 302 ± 3 |  |
| C=C/C(SNC)=C(/Br)C(C)O | 308 ± 3 |  |

Start: C=C(N)C1OCN1OCC=N

| product | barrier (kJ/mol) | kind |
|---|---|---|
| C=C(N)/C=N/OCC=N.C=O | 174 ± 3 | retro-[2+2] cycloaddition |
| C=C(N)C=O.C=NOCC=N | 188 ± 9 | retro-[2+2] cycloaddition |
| C/C(N)=C\O/C=N/OCC=N | 197 ± 9 |  |

Start: CCNC(C)(F)C(N)=O

| product | barrier (kJ/mol) | kind |
|---|---|---|
| CC/N=C(/C)C(N)=O.F | 207 ± 3 | loss of hydrogen fluoride |
| CCNC(C)(F)C(=N)O | 237 ± 3 | [1,3] hydrogen shift |
| CCN1[C@]([NH3+])([O-])[C@@]1(C)F | 266 ± 3 |  |

Start: C#CCC(C)O.NC1CC=C1O

| product | barrier (kJ/mol) | kind |
|---|---|---|
| C=C(C[C@H](C)O)[C@H]1CC(N)=C1O | 165 ± 4 | addition |
| C=C(C[C@H](C)O)OC1=CC[C@@H]1N | 219 ± 4 | addition |
| C=C(C[C@H](C)O)C1=C(O)[C@@H](N)C1 | 306 ± 4 | addition |

Start: CC1(P)CC1=O

| product | barrier (kJ/mol) | kind |
|---|---|---|
| C=C(C)P.[C-]#[O+] | 137 ± 2 | retro-[2+1] cycloaddition |
| CC(=O)C(C)=P | 147 ± 9 |  |
| C=C(O)C(C)=P | 164 ± 9 |  |
| CC(=P)CC=O | 172 ± 2 |  |
| C=C(P)C(C)=O | 195 ± 2 |  |
| C=C(C)C(=O)P | 220 ± 9 |  |
| CC1(C)PC1=O | 286 ± 2 |  |

Start: CN(O)C1C=C1/C=C/N

| product | barrier (kJ/mol) | kind |
|---|---|---|
| CN([O-])C1C/C1=C\C=[NH2+] | 154 ± 3 | [1,4] hydrogen shift |
| C=NC1C=C1/C=C/N.O | 231 ± 3 | loss of water |
| C/N=C/C(=C\O)/C=C/N | 247 ± 3 |  |
| C/N=C1C=C/1/C=C/N.O | 305 ± 3 | loss of water |

Start: C=C(N=N)C(N)F

| product | barrier (kJ/mol) | kind |
|---|---|---|
| C=C(C=N)N=N.F | 176 ± 2 | loss of hydrogen fluoride |
| NC(F)C1=NNC1 | 195 ± 2 | ring closure (ring of 4) |
| C=CC(N)F.N#N | 264 ± 2 | loss of nitrogen |
| C=C=NN.N=CF | 281 ± 2 |  |
| C=C1NNNC1F | 320 ± 2 |  |

Start: OC1NC=C(C#CS)O1

| product | barrier (kJ/mol) | kind |
|---|---|---|
| OC1NC=C(C2=CS2)O1 | 169 ± 3 |  |
| N=CC(C#CS)OC=O | 186 ± 3 |  |
| O.SC#Cc1cnco1 | 187 ± 3 | loss of water |
| O=CN/C=C(\O)C#CS | 190 ± 3 |  |
| O=C(C#CS)C/N=C/O | 280 ± 3 |  |

Start: FC12NCC(Cl)=C1N2

| product | barrier (kJ/mol) | kind |
|---|---|---|
| [NH-]C1=C(Cl)C[NH+]=C1F | 20 ± 2 | ring opening |

Start: CCC#COC

| product | barrier (kJ/mol) | kind |
|---|---|---|
| CCC(C)=C=O | 229 ± 8 | [1,3] shift of a group |